Lowest calculated barriers found (gas phase, electronic energies; reactants and products apart; closed-shell steps only)

C=C1CCN1O.C=C1[SiH2]C1C
  CC1=C(CC2(C)CCN2O)[SiH2]1   barrier 1.48 ± 0.03 eV   energy change -1.58 ± 0.03 eV
CP[C@@H](C)[C@@H]1C[C@@H]1C
  C/C=C/CC(C)PC   barrier 2.87 ± 0.09 eV   energy change -0.28 ± 0.02 eV
  C=C[C@@H]1C[C@@H]1C.CP   barrier 3.03 ± 0.02 eV   energy change 1.15 ± 0.03 eV
  C=CCCC(C)PC   barrier 3.29 ± 0.09 eV   energy change -0.18 ± 0.02 eV
  C.C/P=C\[C@@H]1C[C@@H]1C   barrier 3.77 ± 0.09 eV   energy change 0.77 ± 0.02 eV
C=C=C1CC(=N)OCO1
  C=C=C1C=C(N)OCO1   barrier 2.74 ± 0.03 eV   energy change 0.01 ± 0.03 eV
  C=C=C(CC#N)OCO   barrier 2.77 ± 0.03 eV   energy change 0.10 ± 0.03 eV
  C=C1COC(=N)CC1=O   barrier 3.36 ± 0.03 eV   energy change -1.44 ± 0.03 eV
  C=C=C(CC=N)OC=O   barrier 3.39 ± 0.03 eV   energy change 0.02 ± 0.03 eV
  C=C=C=CC(=N)OCO   barrier 3.51 ± 0.03 eV   energy change 0.55 ± 0.03 eV
CC1=NOCOC1=O
  C=O.CC#N.O=C=O   barrier 2.01 ± 0.02 eV   energy change -1.35 ± 0.02 eV
  CC(=N)C(=O)OC=O   barrier 2.36 ± 0.09 eV   energy change -1.34 ± 0.02 eV
  C=O.CC(=C=O)N=O   barrier 2.76 ± 0.02 eV   energy change 2.32 ± 0.02 eV
  CC#N.O=C1OCO1   barrier 2.82 ± 0.03 eV   energy change -0.83 ± 0.02 eV
  C/C(C=O)=N/OC=O   barrier 2.96 ± 0.02 eV   energy change 0.40 ± 0.02 eV
  C=C1NOCOC1=O   barrier 3.03 ± 0.02 eV   energy change 0.57 ± 0.02 eV
  CC(=C=O)NOC=O   barrier 3.16 ± 0.03 eV   energy change 0.92 ± 0.02 eV
C=C=C=C1CCC(S)O1
  C=C=CC(=O)CCC=S   barrier 1.79 ± 0.03 eV   energy change -0.48 ± 0.03 eV
  C=C=C=C(O)CCC=S   barrier 1.85 ± 0.03 eV   energy change 0.38 ± 0.03 eV
  CC#CC1=CCC(S)O1   barrier 2.60 ± 0.03 eV   energy change -0.44 ± 0.03 eV
NNC1=C=CNOC1=O
  N=[NH+]C1=C([O-])ONC=C1   barrier 0.49 ± 0.03 eV   energy change -1.38 ± 0.03 eV
  N=CC#CNN.O=C=O   barrier 0.54 ± 0.03 eV   energy change -2.25 ± 0.03 eV
  N/N=c1/cc[nH]oc1=O   barrier 1.20 ± 0.03 eV   energy change -2.01 ± 0.03 eV
  NNC1=C2CN2OC1=O   barrier 2.40 ± 0.03 eV   energy change 0.09 ± 0.03 eV
CC(=O)NCOC(=N)Cc1ccncc1
  C=NC(C)=O.NC(=O)Cc1ccncc1   barrier 1.21 ± 0.05 eV   energy change 0.74 ± 0.05 eV
  CC(=O)NCO.N#CCc1ccncc1   barrier 2.80 ± 0.05 eV   energy change 0.57 ± 0.05 eV
  C.N=C(Cc1ccncc1)OCN=C=O   barrier 3.91 ± 0.05 eV   energy change 0.88 ± 0.05 eV
CCN/C(CC)=N/CF
  C=C.CCC(=N)NCF   barrier 2.43 ± 0.03 eV   energy change 0.85 ± 0.03 eV
  C/C=C(\[N-]CF)[NH2+]CC   barrier 3.20 ± 0.03 eV   energy change 1.97 ± 0.03 eV